Isomers by computed energy, kJ/mol (electronic energies, gas phase; best shapes found; ±2 kJ/mol)

isomer,energy
C=C(C)/C(F)=C/C,0
C=CC(F)=C(C)C,5
C=C(C)/C(F)=C\C,17
CC1(C)CC=C1F,46
C=C[C@]1(F)C[C@@H]1C,61

isomer,energy
C[Si](C)(C)/C=C/CC(F)C=O,0
C[Si](C)(C)/C=C\CC(F)C=O,5
C[Si](C)(C)[C@H]1O[C@H]2C[C@@H]1[C@H]2F,61
C=CC(O/C=C/F)[Si](C)(C)C,105